Computed barriers and reaction energies (electronic energies, gas phase; relative to the pair in contact; products in contact; ±0.018 eV)

[CH2:1]([F:2])[CH2:3][OH2+:4].[CH2:5]=[O:6]>>[CH3:1][CH:3]=[OH+:4].[F:2][CH2:5][OH:6]
broken C1–F2, C3–H7, O4–H8; formed C1–H7, F2–C5, O6–H8
reaction energy -0.67 eV; barrier 1.69 eV

C=[O:3].FC[CH2:1][OH2+:2]>>C=[OH+:3].FC[CH:1]=[O:2].[H:4][H:5]
broken C1–H4, O2–H5, O2–H6; formed H4–H5, O3–H6
reaction energy 1.31 eV; barrier 3.29 eV

C1C[CH:3]([CH2:1][F:2])C1.[O-][N+]([O-])=[CH2:4]>>C1C[C:3](=[CH2:1])C1.O=[N+]([O-])[CH3:4].[F-:2]
broken C1–F2, C3–H5; formed H5–C4
reaction energy 0.13 eV; barrier 1.50 eV